Computed reactions and their energies (electronic energies, gas phase; relative to separate molecules; products apart, ions in contact; ±0.03 eV)

reaction, reaction energy (eV)
CC(N)C=O.CC(O)NC=S >> C[C@@H](N)[C@@H](O)S/C=N/[C@H](C)O  -0.19
CC(N)C=O.CC(O)NC=S >> C/C(N)=C/O[C@H](S)N[C@H](C)O  0.19
CC(N)C=O.CC(O)NC=S >> C=O.CC(O)/N=C/[S-].CC=[NH2+]  1.34
C=C[C@H](S)[C@H](O)F >> C=CC(S)C=O.F  0.61